CO with 10 partners: lowest computed barriers found (electronic energies, gas phase; reactants and products apart; closed-shell steps only)

methylborane: CBCO.[H][H], barrier 24.5 ± 0.3 kcal/mol, ΔE 2.0 ± 0.3 kcal/mol
diazomethane: N#N.[CH2-][OH+]C, barrier 28.8 ± 0.4 kcal/mol, ΔE 22.6 ± 0.3 kcal/mol
performic acid: COC(O)OO, barrier 35.2 ± 0.2 kcal/mol, ΔE -4.2 ± 0.2 kcal/mol
silane: CO[SiH3].[H][H], barrier 35.9 ± 0.2 kcal/mol, ΔE -16.7 ± 0.2 kcal/mol
N,N-dimethylvinylamine: COC(C)N(C)C, barrier 36.5 ± 0.5 kcal/mol, ΔE -17.4 ± 0.5 kcal/mol
isoprene: COCC=C(C)C, barrier 49.8 ± 0.3 kcal/mol, ΔE -12.9 ± 0.3 kcal/mol
boron trifluoride: C=O.F.FBF, barrier 57.0 ± 0.4 kcal/mol, ΔE 56.9 ± 0.4 kcal/mol
hydrogen peroxide: C=O.OO.[H][H], barrier 63.8 ± 0.2 kcal/mol, ΔE 29.2 ± 0.2 kcal/mol
hydroxylamine: C=O.NO.[H][H], barrier 64.2 ± 0.3 kcal/mol, ΔE 29.2 ± 0.3 kcal/mol
dimethylamine: CN(C)C.O, barrier 71.9 ± 0.4 kcal/mol, ΔE -10.8 ± 0.3 kcal/mol